Calculated barriers (gas phase, electronic energies; relative to separate molecules; closed-shell steps only; from a machine-learned potential, ±0.6 kcal/mol)

Reactions of C/C(O)=N\N.C=C1CN(O)C1
  CC(=O)N(N)C1(C)CN(O)C1   barrier 31 kcal/mol


Reactions of C=C(O)CP.NC(F)=C=C=O
  CC(=O)CP.N=C(F)C#CO   barrier 19 kcal/mol
  NC(F)(C=C=O)CC(=O)CP   barrier 21 kcal/mol
  CC(O)(CP)C(=C=O)C(=N)F   barrier 24 kcal/mol
  NC(F)=C=C(O)C/C(O)=C\P   barrier 35 kcal/mol
  N=C(F)C(=C=O)CC(O)CP   barrier 38 kcal/mol


Reactions of C[C@@H]1OC(=S)[C@@]1(C)S
  C[C@@H]1O[C@@]2(S)S[C@@]12C   barrier 35 kcal/mol
  C/C=C(\C)S.O=C=S   barrier 38 kcal/mol
  C[C@H](O)[C@]1(C)SC1=S   barrier 49 kcal/mol
  C=CO/C(S)=C(/C)S   barrier 56 kcal/mol
  CCOC(=S)C(C)=S   barrier 74 kcal/mol


Reactions of CN1NNCC1CCF
  CNC(CCF)CN=N   barrier 62 kcal/mol
  CNNNC/C=C\CF   barrier 72 kcal/mol